Calculated barriers (gas phase, electronic energies; closed-shell steps only; from a machine-learned potential, ±4 kJ/mol)

Reactant: C=CC(OC/C=C\O)[Si](C)(C)C
Product: C=CC(OCCC=O)[Si](C)(C)C
Barrier: 285 kJ/mol

Reactant: C=CC(OC/C=C\O)[Si](C)(C)C
Product: C[Si]1(C)CCCC1OC/C=C\O
Barrier: 430 kJ/mol